[4+2] cycloaddition: 10 computed examples (gas phase, no zero-point energy; relative to separate molecules; machine-learned potential, ±0.04 eV)

(barrier, reaction energy; eV)
- CC1=NCC=N1.N=NC(O)=S → CC1=N[C@@H]2CN1[C@@](O)(N=N)S2: 0.70, -0.49
- CC1=C(CS)C1.CN=C=CC=O → C/N=C1\C=CO[C@@]2(C)C[C@@]12CS: 0.86, -2.68
- CC1=C(CS)C1.CN=C=CC=O → C/N=C1/C=CO[C@@]2(CS)C[C@@]12C: 0.90, -2.39
- C=CC1=CNC1.ClCN1C=CS1 → ClCN1S[C@@H]2[C@@H]3NCC3=CC[C@@H]21: 0.98, -1.83
- CC(C)=NC=N.ClC1=CSC1 → CC1(C)N=CN[C@@]2(Cl)CS[C@@H]12: 1.01, -2.01
- C=CC1=CNC1.ClCN1C=CS1 → ClCN1S[C@@H]2CC=C3CN[C@H]3[C@@H]21: 1.07, -1.79
- NCC1=CC1=O.S=C1OC=CN1Cl → NCC1=C2O[C@@H]3[C@@H](OC(=S)N3Cl)[C@@H]12: 1.09, 0.24
- C=CC1=CNC1.ClCN1C=CS1 → ClCN1S[C@@H]2CC=C3CN[C@@H]3[C@@H]21: 1.12, -1.89
- CCc1ccco1.CP(Br)C=C=O → CC[C@@]12C=C[C@@H](O1)[C@@H](P(C)Br)C2=O: 1.32, -0.51
- NCC1=CC1=O.S=C1OC=CN1Cl → NC[C@@]12C=C1O[C@@H]1[C@H]2OC(=S)N1Cl: 1.33, 0.52